Easiest reactions found, calculated (electronic energies, gas phase; from a machine-learned potential, ±0.6 kcal/mol)

From C/C=C/C1=CCSC1

| product | reaction energy (kcal/mol) | barrier (kcal/mol) | kind |
|---|---|---|---|
| C[C@H]1C=C2CSC[C@@H]21 | 20 | 48 | ring closure (ring of 4) |
| C=CC(/C=C/C)=C\S | 19 | 64 |  |
| C=C/C=C1\CCSC1 | 5 | 74 | [1,5] hydrogen shift |
| C=C/C=C1/CCSC1 | 4 | 89 | [1,5] hydrogen shift |